Calculated barriers (gas phase, electronic energies; relative to the pair in contact; from a machine-learned potential, ±2 kJ/mol)

reaction, barrier (kJ/mol)
CC#C/C=N/[C-]=S.F >> CC(F)/[C-]=C/N=C=S  52